Calculated relative energies of isomers, kcal/mol (electronic energies, gas phase; best shapes found; machine-learned potential)

| isomer | energy |
|---|---|
| O=NC#CCCC(=O)Cl | 0.0 |
| O=CCC(Cl)C#CN=O | 15.7 ± 2.1 |
| O=NC1=C=CCC(Cl)O1 | 27.4 ± 2.1 |

---

| isomer | energy |
|---|---|
| CC(=O)C1CPC(C)(C)O1 | 0.0 |
| C/C(O)=C1/CPC(C)(C)O1 | 9.0 ± 0.7 |
| C=C(C)PCC(=O)C(C)O | 10.9 ± 0.7 |
| CC(C)=PC/C(O)=C(/C)O | 20.9 ± 0.7 |
| C=C(C)PC/C(O)=C(/C)O | 22.8 ± 0.7 |
| C=C(OC(C)(C)P)C(C)=O | 24.5 ± 0.7 |

---

| isomer | energy |
|---|---|
| N=C1C[C@@H]2CC[C@H]1C2 | 0.0 |
| NC1=C[C@@H]2CC[C@H]1C2 | 7.2 ± 0.6 |
| NC1=CCC[C@@H]2C[C@H]12 | 17.1 ± 0.6 |
| N=C=CC1CCCC1 | 23.6 ± 0.6 |

---

| isomer | energy |
|---|---|
| C[Si](C)(C)c1ccccc1 | 0.0 |
| C[Si]1(C)CC12C=CCC=C2 | 52.4 ± 0.8 |
| C[Si](C)(C)C1=C[C@@H]2[C@@H]3[C@H]1[C@H]23 | 70.7 ± 0.7 |
| C[Si](C)(C)[C@@]12C=C[C@H]3[C@@H]1[C@H]32 | 73.3 ± 0.8 |
| C[Si](C)(C)C1C=C=CC=C1 | 74.2 ± 0.7 |

---

| isomer | energy |
|---|---|
| CC1=C[C@@H]2CC[C@H]1C2 | 0.0 |
| C=C1C=CCC1CC | 5.1 ± 0.3 |
| C=CC1CC=C(C)C1 | 8.1 ± 0.3 |

---

| isomer | energy |
|---|---|
| F/C=C1/OC=C(F)S1 | 0.0 |
| C=C(F)SC(F)=C=O | 5.5 ± 0.6 |
| FC#COCC(F)=S | 47.9 ± 0.6 |
| FC#CO/C=C(\F)S | 56.7 ± 0.6 |
| FC=C=[O+]/C=C(\F)[S-] | 61.5 ± 2.1 |
| FC1=C=[O+]CC1(F)[S-] | 64.7 ± 2.1 |